Isomers, calculated energies in kcal/mol (electronic energies, gas phase; best shapes found; machine-learned potential, ±0.7 kcal/mol)

isomer,energy
CO[C@@H]1CC(N)=C(O)[C@H]1C,0
CCC(CC(N)=C=O)OC,21
CO[C@H](C)[C@H](C)C(O)=C=N,29
CO[C@@H]1C=C([NH3+])[C-](O)[C@H]1C,73

isomer,energy
CCC(N)(N)SC,0
CCC(N)([S-])[NH2+]C,19
C[CH-]C(N)([NH3+])SC,80

isomer,energy
C#C/C=C/C=N\C(C)=O,0
C#C[C@@H]1[C@@H]2N=C(C)O[C@H]12,8
C#CC=C=C/N=C(/C)O,22

isomer,energy
CCC1=C[C@H](O)PS[C@@H]1O,0
CCC(C=O)(/C=C\O)PS,2
CC/C(=C\CO)PSC=O,5
CC/C(=C/CO)PSC=O,6
CC[C@@]1(/C=C\O)PS[C@@H]1O,7
CC/C(=C/C=O)C(O)SP,8